Isomers, calculated energies in eV (electronic energies, gas phase; best shapes found; ±0.03 eV)

CC1=CC([SiH3])C=C1 < CC1=CCC([SiH3])=C1 < CC1=CC([SiH3])=CC1 < CC1=CC(=[SiH2])CC1
0.00, 0.04, 0.09, 0.95

O=C=C(C=O)/C=C(\F)NO < O=C1OC=C1C/C(F)=N/O < O=C1OC=C1/C=C(\F)NO
0.00, 0.18, 0.59

C/C=C/C(C)(F)Cl < C=C(F)C(Cl)CC < CC[C@H]1C[C@@]1(F)Cl
0.00, 0.16, 0.63

S=C1CC(CCl)=C1CBr ≈ C=C(CCl)C(=C=S)CBr < S=C(Cl)C(CBr)=C1CC1 < S=C1[C@]2(CCl)C[C@@]12CBr < C/C(CCl)=C1/C(=S)C1Br ≈ S=C1C/C1=C(/CCl)CBr
0.00, 0.00, 0.52, 0.83, 0.96, 0.96